Computed reactions, easiest found (gas phase, electronic energies; products apart; closed-shell steps only; from a machine-learned potential)

product, barrier, reaction energy (kcal/mol)

# C[C@@H]1[C@H]2[C@]1(C)C[C@@]2(C)O
C=C1C[C@@](C)(O)C[C@H]1C	65.1 ± 2.0	-26.1 ± 0.4
CC(=O)C[C@@]1(C)C[C@H]1C	66.9 ± 0.4	-17.2 ± 0.4
CC(=O)[C@H]1[C@@H](C)C1(C)C	73.0 ± 0.4	-19.8 ± 0.4
CC1=CC(C)C(C)=C1.O	74.0 ± 0.4	-19.3 ± 0.4  (loss of water)
C.C[C@@H]1[C@@H]2C(=O)C[C@]12C	88.3 ± 0.4	5.5 ± 0.4  (loss of methane)

* * *

# C=C(O)N(CN)/N=C\O
C/C(O)=[N+](CN)\N=C/[O-]	15.8 ± 0.6	-9.6 ± 0.7  ([1,6] hydrogen shift)
C/C(O)=N\N=C/O.C=N	38.9 ± 0.7	4.7 ± 0.6
C/C(O)=N/N=C\O.C=N	49.0 ± 0.6	-0.3 ± 0.7
CC(=O)N(CN)/N=C\O	52.1 ± 0.6	-24.5 ± 0.6  ([1,3] hydrogen shift)
C=C=O.NCN/N=C\O	79.0 ± 0.6	17.5 ± 0.6  (loss of ketene)

* * *

# C[C@@H]1ON(C)[C@@H](C)[C@]1(O)S
C[C@@H]1ON(C)[C@@H](C)C1=S.O	40.0 ± 0.7	8.9 ± 0.7  (loss of water)
C=N[C@@H](C)[C@](O)(S)[C@H](C)O	59.7 ± 0.7	-24.0 ± 0.7
C=C[C@@](O)(S)[C@H](C)N(C)O	66.8 ± 0.7	16.8 ± 0.7
CC1=C(S)C(C)N(C)O1.O	76.0 ± 0.7	8.5 ± 0.7  (loss of water)
CCON(C)C(C)C(=O)S	83.1 ± 0.7	1.9 ± 0.7

* * *

# O=C=CC(=O)CF
O=C1C=C(CF)O1	19.7 ± 0.5	18.0 ± 0.5  (ring closure (ring of 4))
O=C=C=C(O)CF	53.3 ± 0.5	19.7 ± 0.5  ([1,3] hydrogen shift)
O=C/C=C1/OC1F	63.6 ± 0.5	33.1 ± 0.5
O=C=C/C(O)=C\F	68.7 ± 0.5	18.2 ± 0.5  ([1,3] hydrogen shift)
O=C1CC(=O)C1F	90.6 ± 0.6	14.9 ± 0.5

* * *

# O=C=C(O)COO
O=C(O)C1(O)CO1	29.7 ± 2.0	-84.1 ± 0.3
O=C(O)CO.[C-]#[O+]	41.4 ± 2.0	-101.4 ± 0.3  (loss of carbon monoxide)
C=C(O)C(=O)OO	42.6 ± 0.3	-36.7 ± 0.3  ([1,3] shift of a group)
O=C/C(O)=C/OO	50.0 ± 0.3	-17.4 ± 0.3  ([1,3] hydrogen shift)

* * *

# C=C1N=C[C@@H](C)[C@H]1C
CC1=CN=C(C)C1C	71.3 ± 0.6	-5.9 ± 0.6  ([1,5] hydrogen shift)
C=C/C=N\C(C)=C\C	71.8 ± 0.6	19.0 ± 0.6

* * *

# C=C(O)/C=C(/C)CON
C=C(C)CC(=C)O.N=O	53.8 ± 0.7	28.1 ± 0.6
CC(=O)/C=C(/C)CON	59.8 ± 0.6	-6.9 ± 0.6  ([1,3] hydrogen shift)
C/C(=C/ON)[C@@H]1C[C@H]1O	77.1 ± 2.1	17.2 ± 0.6

* * *

# C[C@@H]1O[C@@]1(O)N(C)O
CC(O)C(=O)N(C)O	19.7 ± 0.6	-28.4 ± 0.6
C=CC(O)(O)N(C)O	58.6 ± 0.6	-10.5 ± 0.6